Calculated reaction energies (gas phase, no zero-point energy; relative to separate molecules; products apart, ions in contact; closed-shell steps only; machine-learned potential)

reaction, reaction energy (eV)
S=C[C@H]1SCNO[C@@H]1S >> S=CONCS/C=C/S  0.23 ± 0.03
S=C[C@H]1SCNO[C@@H]1S >> ONCSC(C=S)C=S  0.50 ± 0.03
S=C[C@H]1SCNO[C@@H]1S >> C=NO[C@H](S)[C@H](S)C=S  0.34 ± 0.03
S=C[C@H]1SCNO[C@@H]1S >> [O-]NCSC(C=S)C=[SH+]  2.18 ± 0.09
S=C[C@H]1SCNO[C@@H]1S >> N=CS[C@H](C=S)[C@H](O)S  -1.14 ± 0.03
S=C[C@H]1SCNO[C@@H]1S >> N[C@@H]1O[C@H](S)[C@@H](C=S)S1  -1.58 ± 0.03
C[C@H]1CC[C@@H]1N1C[C@]1([SiH3])Cl >> C[C@H]1CC[C@@H]1N1CC1=[SiH2].Cl  1.80 ± 0.03
C[C@H]1CC[C@@H]1N1C[C@]1([SiH3])Cl >> CC1CCC1[NH+]1CC1([SiH2-])Cl  1.82 ± 0.03
C[C@H]1CC[C@@H]1N1C[C@]1([SiH3])Cl >> C[C@H]1CC/C1=N\C[C@H]([SiH3])Cl  -0.81 ± 0.03
C=CC(O)(Cl)Br.C=CNP1=CN=NC=1 >> O/C(Br)=C/CCC(Cl)NP1=CN=NC=1  -1.16 ± 0.04
C=CC(O)(Cl)Br.C=CNP1=CN=NC=1 >> OC(Cl)(Br)CCC/C=N\p1cnnc1  -1.09 ± 0.04
C=CC(O)(Cl)Br.C=CNP1=CN=NC=1 >> C[C@H](C/C=N\p1cnnc1)[C@](O)(Cl)Br  -1.12 ± 0.04
COC1(Cl)CN([SiH3])O1 >> COC1=CN([SiH3])O1.Cl  1.07 ± 0.02
COC1(Cl)CN([SiH3])O1 >> COC1(Cl)CN[SiH2]O1  -4.11 ± 0.02
COC1(Cl)CN([SiH3])O1 >> CON([SiH3])CC(=O)Cl  -0.91 ± 0.02
CCC(C)(CCCN)OC >> CC.CO/C(C)=C/CCN  0.80 ± 0.03
CCC(C)(CCCN)OC >> C.CC/C(=C\CCN)OC  0.71 ± 0.03
C=c1nnoc1=C.CC1NCO1 >> C=C1O[N-]N=C1C.CC1[NH+]=CO1  1.27 ± 0.09
C=c1nnoc1=C.CC1NCO1 >> Cc1onnc1CCC1NCO1  -1.81 ± 0.04
CC#CNC(C)(Cl)COC >> CC#C/N=C(/C)COC.Cl  0.60 ± 0.03
CC#CNC(C)(Cl)COC >> CO[C@H]1[C@@H](C)[C]N[C@]1(C)Cl  -0.04 ± 0.03
CC#CNC(C)(Cl)COC >> CC=C=N.CO/C=C(/C)Cl  0.52 ± 0.03
CC#CNC(C)(Cl)COC >> COC[C@]1(Cl)C[C@H](C)[C]N1  -0.02 ± 0.03
C[O+]1[BH2-][SiH2]C1(C)C >> COBC(C)(C)[SiH3]  -2.17 ± 0.02
C[O+]1[BH2-][SiH2]C1(C)C >> BOC.CC(C)=[SiH2]  0.07 ± 0.02
C[O+]1[BH2-][SiH2]C1(C)C >> BOC(C)(C)[SiH2]C  -2.20 ± 0.02
C[O+]1[BH2-][SiH2]C1(C)C >> CBOC(C)(C)[SiH3]  -2.27 ± 0.02
C[O+]1[BH2-][SiH2]C1(C)C >> C=C(C)[O+](C)[BH2-][SiH3]  0.62 ± 0.02